Isomers, calculated energies in kcal/mol (gas phase, electronic energies; best shapes found; machine-learned potential)

| isomer | energy |
|---|---|
| C/C(S)=[NH+]\C(C)(C)C | 0.0 |
| C=C(S)[NH2+]C(C)(C)C | 15.9 ± 0.6 |
| C=C([SH2+])NC(C)(C)C | 47.2 ± 0.6 |

---

| isomer | energy |
|---|---|
| CCC/C(CF)=C(\C)N=N | 0.0 |
| CCCC1(CF)NN=C1C | 2.9 ± 0.7 |
| CCCC1(CF)N=[NH+][C-]1C | 29.5 ± 0.7 |

---

| isomer | energy |
|---|---|
| C=C(C)/C(C#N)=C/C | 0.0 |
| C=CC/C(C)=C/C#N | 4.8 ± 0.6 |
| CC1=C(C#N)C(C)C1 | 7.5 ± 0.6 |
| C=C1CC(C)C1=C=N | 36.9 ± 0.6 |
| C=CCC(C)=C=C=N | 45.0 ± 0.6 |

---

| isomer | energy |
|---|---|
| C=CCC(=C)OC=O | 0.0 |
| C=C1C[C@@H]2C[C@H](O1)O2 | 10.9 ± 0.3 |
| C=COC(=C)CC=O | 14.4 ± 0.3 |
| CC(=O)CC1C=CO1 | 16.0 ± 0.3 |
| C=C(O)CC1C=CO1 | 27.4 ± 0.3 |
| C=C(C)OC1C=CO1 | 32.9 ± 0.3 |